Easiest reactions found, calculated (gas phase, no zero-point energy; relative to separate molecules; products in contact; from a machine-learned potential, ±0.7 kcal/mol)

reaction, barrier, reaction energy (kcal/mol)
CNN=C=C=N.N/C=C(\S)C=O>>CN/N=C/C#[NH+].N/C=C(\[S-])C=O,0,-13
CB1CC1C(O)=C=O>>CB1CC=C(O)C1=O,8,-50
Cc1ccc([BH-]2C[SH+]2)cc1>>CB(S)c1ccc(C)cc1,47,-31